Calculated barriers (electronic energies, gas phase; ±0.4 kcal/mol)

Reactions of O=C/C=C/C(O)C1CC1
1. O/C=C\[C@@H]1O[C@H]1C1CC1; Ea = 53.8 kcal/mol
2. O.O=CC=C=CC1CC1; Ea = 75.1 kcal/mol  (loss of water)
3. CCC(C=O)/C=C/C=O; Ea = 75.4 kcal/mol
4. C1CC1.O=C/C=C/C=O; Ea = 85.6 kcal/mol
5. C=CC=O.O=CC1CC1; Ea = 88.4 kcal/mol
6. O/C=C/[C@@H]1[C@@H](O)C12CC2; Ea = 104.8 kcal/mol